Calculated reactions, lowest barriers found (gas phase, electronic energies; relative to separate molecules; products apart, ions in contact; closed-shell steps only)

reaction, barrier, reaction energy (kcal/mol)
CC(F)C#CF.C[C@@H]1O[C@H]1BO -> C[C@@H]1O[C@H]1BO/C(F)=C/[C@@H](C)F | 47.3 ± 0.8 | -45.4 ± 0.8
CC1CN=CNN1C -> C=NC(C)CNC=N | 55.7 ± 0.6 | -10.4 ± 0.6
CC1CN=CNN1C -> CC1C=N[CH-][NH2+]N1C | 66.4 ± 0.6 | +60.5 ± 0.6
CC1CN=CNN1C -> C/N=C(\C)CNC=N | 70.2 ± 0.6 | -17.1 ± 0.6
CC1CN=CNN1C -> C=CC/N=C\NNC | 75.4 ± 0.6 | +25.2 ± 0.6
CC1CN=CNN1C -> C/C=C/N=C\NNC | 76.8 ± 0.6 | +18.7 ± 0.6
CC1CN=CNN1C -> C=NC(C)C/N=C\N | 78.7 ± 0.6 | -11.8 ± 0.6
C=C1OC1CC(=O)Br -> Br.C=C1OC1C=C=O | 47.3 ± 0.6 | +27.7 ± 0.6
C=C1OC1CC(=O)Br -> C=C(O)/C=C/C(=O)Br | 50.8 ± 0.6 | -27.3 ± 0.6
C=C1OC1CC(=O)Br -> O=C1C[C@@]2(Br)C[C@@H]1O2 | 55.9 ± 0.6 | -9.0 ± 0.6
C=C1OC1CC(=O)Br -> Br.O=C1C=CC(=O)C1 | 56.3 ± 0.6 | -29.5 ± 0.6
C=C1OC1CC(=O)Br -> C=CC(=O)CC(=O)Br | 68.5 ± 2.1 | -30.3 ± 0.6
C=C1OC1CC(=O)Br -> C=C1OC1/C=C(\O)Br | 75.9 ± 0.6 | +16.4 ± 0.6
C=C1OC1CC(=O)Br -> C#CC(O)CC(=O)Br | 76.1 ± 0.6 | -3.1 ± 0.6
NOC1(C=S)CCPC1 -> C=PCC/C(=C\S)ON | 41.8 ± 0.6 | +19.5 ± 0.6
NOC1(C=S)CCPC1 -> NO[C@@]12CCP(C1)[C@@H]2S | 47.7 ± 0.6 | -7.5 ± 0.6
NOC1(C=S)CCPC1 -> S[C@@H]1NO[C@]12CCPC2 | 53.4 ± 2.1 | +4.1 ± 0.7
CN/C(CN)=C(\O)S -> CN/C(C[NH3+])=C(\O)[S-] | 9.5 ± 0.6 | +8.6 ± 0.6
CN/C(CN)=C(\O)S -> CNC(=C=S)CN.O | 43.2 ± 0.6 | +19.5 ± 0.6
CN/C(CN)=C(\O)S -> C=C(NC)C(=O)S.N | 53.2 ± 0.6 | -6.4 ± 0.6
CN/C(CN)=C(\O)S -> CNC(=C=O)CN.S | 55.1 ± 0.6 | +23.0 ± 0.6
C[C@@](N)(Br)[C@@H]1CO1 -> CC(=[NH2+])C1CO1.[Br-] | 13.8 ± 0.5 | +6.1 ± 0.5
C[C@@](N)(Br)[C@@H]1CO1 -> CC(=O)C(C)(N)Br | 59.9 ± 2.1 | -29.5 ± 0.5
C[C@@](N)(Br)[C@@H]1CO1 -> CC(N)(Br)CC=O | 62.1 ± 2.1 | -22.2 ± 0.5
C[C@@](N)(Br)[C@@H]1CO1 -> Br.C=C(N)C1CO1 | 72.4 ± 0.5 | +19.2 ± 0.5